Isomers by computed energy, eV (electronic energies, gas phase; best shapes found; machine-learned potential, ±0.02 eV)

C=C(N)C(Cl)CNC=S < C/C(N)=C\CNC(=S)Cl < C=C(N)[C@@H]1CN[C@@H](Cl)S1 < C=C(N)C(S)C/N=C/Cl < C/C(N)=C\C/N=C\SCl < C=NC(Cl)S/C=C(\C)N < C=C(N)[C-]1C[NH2+]C(Cl)S1
0.00, 0.03, 0.07, 0.63, 0.64, 0.73, 3.25

CPOC(C)C=N < CPC(N)CC=O < CPO/C=C/CN < CPO[C@@H]1C[C@H]1N
0.00, 0.23, 0.31, 0.60

O=C1[SiH2][C@@H]2C=C[C@H]1S2 < O=C1[C@@H]2C[C@H]3[C@@H](S2)[Si@@H]13 < O=C1[SiH2]C2=CSC1C2 < O=C1[SiH2][C@@]2(C=S)C[C@@H]12 < OC1=[SiH]C2=CSC1C2
0.00, 0.50, 1.23, 1.31, 2.83

CCSC(=O)CC(=O)OC < COC1(O)CCSC(=O)C1 < C=C(O)SCCC(=O)OC < COC1(CCS)CC(=O)O1 < COC1(O)C=C(O)SCC1
0.00, 0.32, 0.74, 0.86, 0.99

SC1=NCC=C1 < S=C1CCC=N1 < SC1=NC=CC1 < SC1=CCC=N1 < [S-]C1=CCC=[NH+]1
0.00, 0.02, 0.07, 0.19, 0.85

C#CCC[N+](=O)[O-] < C#CCCON=O < C#CC/C=[N+](\[O-])O < C#CC/C=[N+](/[O-])O < C=C=CO[N+](=C)[O-]
0.00, 0.07, 0.54, 0.65, 1.19